Calculated relative energies of isomers, kcal/mol (gas phase, electronic energies; best shapes found; machine-learned potential, ±0.7 kcal/mol)

| isomer | energy |
|---|---|
| C/C(=C\C=N)OOC(=O)N=O | 0.0 |
| C=C(/C=C/N)OOC(=O)N=O | 1.0 |
| NC1C=C(OOC(=O)N=O)C1 | 14.8 |

---

| isomer | energy |
|---|---|
| C=N[C@H]1O[C@@](C)(S)CC[C@@H]1C | 0.0 |
| C=N/C=C(\C)CCC(C)(O)S | 9.8 |
| C=N[C@@H](O)[C@@H](C)CCC(C)=S | 9.9 |
| C=N[C@@H](O)[C@@H](C)CCC(=C)S | 15.4 |
| C=CCCC(C)(S)O/C=N\C | 17.9 |

---

| isomer | energy |
|---|---|
| CC#CC(F)Cl | 0.0 |
| CC(F)=C=CCl | 0.7 |
| CC(Cl)=C=CF | 2.0 |
| CC1=C(Cl)C1F | 10.4 |

---

| isomer | energy |
|---|---|
| CO[C@]1(C)SCC[C@@H]1O | 0.0 |
| COC(C)SCCC=O | 13.9 |
| CCSC(C)(C=O)OC | 14.0 |
| COCCC(O)C(C)=S | 17.3 |
| C=C(OC)C(O)CCS | 19.1 |